Isomers by computed energy, kJ/mol (gas phase, no zero-point energy; best shapes found; ±3 kJ/mol)

Cc1c[nH]c(=S)o1 < CC1C=NC(=S)O1 < S=C1N[C@@H]2C[C@@H]2O1 < SC1=N[C@@H]2C[C@@H]2O1 < OC(=S)NC1C=C1 < N=C(S)OC1C=C1
0, 50, 94, 128, 195, 265

C/C(O)=C(\NC=N)C(C)F < C=C(O)/C(=N/CN)C(C)F < C/C(O)=C(/C(C)F)N1CN1 < C=[NH+][N-]/C(=C(\C)O)C(C)F
0, 45, 183, 191

C/C(S)=C1\C=C(O)SC1 < C=C(/C=C(\O)S)C(C)=S < C=C(S)C(=C)/C=C(\O)S < C=C1[C@@H](C(=O)S)[C@@]1(C)S < C=C1[C@@H](C(O)=S)[C@@]1(C)S < C#CC(C)(S)/C=C(/O)S
0, 81, 102, 103, 114, 181

C=C1C[C@@H](C)[C@H](N)C1=N < C=C1C[C@@H](C)[C@@H](N)C1=N < C=C1NC(C(C)C)C1=N < C#C/C(N)=C(\N)C(C)C < C#CC(=N)C(N)C(C)C
0, 3, 93, 132, 134